Calculated reaction energies (electronic energies, gas phase; products apart; closed-shell steps only)

Start: COC(=O)COC(=O)OCB(O)O
→ COC(=O)COC1(O)OCB(O)O1: reaction energy 17.8 ± 0.9 kcal/mol
→ COC(=O)CO.O=C1OCB(O)O1: reaction energy 14.2 ± 0.9 kcal/mol
→ O=C(OCB(O)O)OCC1(O)CO1: reaction energy 30.6 ± 0.9 kcal/mol
→ C=O.O=C(OC[C]O)OCB(O)O: reaction energy 84.5 ± 0.9 kcal/mol
Start: O=C(OC[SiH3])OCc1ccncc1
→ C=C1C=CN=CC1OC(=O)OC[SiH3]: reaction energy 30.6 ± 0.9 kcal/mol
→ C=[SiH2].O=C(O)OCc1ccncc1: reaction energy 28.2 ± 0.9 kcal/mol
→ [SiH3]CO[C@]12OCC3=C[C@H](N=C[C@H]31)O2: reaction energy 68.2 ± 0.9 kcal/mol
→ O[C@]1(OC[SiH3])OC=C2C=CN=C[C@H]21: reaction energy 39.9 ± 0.9 kcal/mol
Start: CCCOC(=O)OCCCO
→ C=CC.O=C(O)OCCCO: reaction energy 15.2 ± 0.5 kcal/mol
→ C=CCOC(=O)OCCC.O: reaction energy 13.6 ± 0.4 kcal/mol
→ OCCCOC1(O)CCCO1: reaction energy 13.1 ± 0.5 kcal/mol
→ C=C.COC(=O)OCCCO: reaction energy 28.6 ± 0.4 kcal/mol
Start: O=C(OCCl)OCCc1ccccc1
→ C=Cc1ccccc1.O=C(O)OCCl: reaction energy 14.5 ± 1.0 kcal/mol
→ O=CCl.O[C]OCCc1ccccc1: reaction energy 58.2 ± 1.0 kcal/mol
Start: COC(=O)OCc1ccc(C)cc1
→ C=C1C=CC(C)=CC1OC(=O)OC: reaction energy 29.0 ± 0.5 kcal/mol
→ COC(=O)OCC1=C[C@H]2C[C@H]2C=C1: reaction energy 37.3 ± 0.5 kcal/mol
→ C=O.Cc1ccc(COC=O)cc1: reaction energy 27.9 ± 0.5 kcal/mol
Start: CN(C)COC(=O)OC[SiH3]
→ CN(C)CO[SiH2]COC=O: reaction energy -21.2 ± 0.7 kcal/mol
→ C=[SiH2].CN(C)COC(=O)O: reaction energy 28.0 ± 0.7 kcal/mol
Start: COC(=O)OC[Si](C)(C)C
→ COC1(O[Si](C)(C)C)CO1: reaction energy 9.2 ± 0.7 kcal/mol
→ CO[Si](C)(C)C.O=C1CO1: reaction energy 22.4 ± 0.7 kcal/mol
→ COC1(O)C[Si](C)(C)CO1: reaction energy 14.2 ± 0.7 kcal/mol
→ C=O.C[Si](C)(C)C.O=C=O: reaction energy 2.8 ± 0.7 kcal/mol
→ CC[Si](C)(C)OC(=O)OC: reaction energy -36.2 ± 0.7 kcal/mol
→ CO.C[Si]1(C)COC(=O)C1: reaction energy 19.7 ± 0.7 kcal/mol
→ C=O.COC(=O)[Si](C)(C)C: reaction energy 25.6 ± 0.7 kcal/mol
→ COC(C)=O.C[Si]1(C)CO1: reaction energy 21.4 ± 0.7 kcal/mol
→ COC(=O)C[Si](C)(C)CO: reaction energy 5.0 ± 0.7 kcal/mol
→ C=[Si](C)C.COC(=O)OC: reaction energy 50.5 ± 0.7 kcal/mol
→ C.COC(=O)OC=[Si](C)C: reaction energy 51.9 ± 0.7 kcal/mol
→ CCOC(=O)O[Si](C)(C)C: reaction energy -41.8 ± 0.7 kcal/mol
→ CO[C]O.C[Si](C)(C)C=O: reaction energy 71.3 ± 0.7 kcal/mol
Start: CCCOC(=O)OCC(C)C
→ C=C(C)C.CCCOC(=O)O: reaction energy 13.4 ± 0.4 kcal/mol
→ CCCOCC(C)C.O=C=O: reaction energy -0.1 ± 0.4 kcal/mol
→ CC(C)CO[C@H]1OC[C@@H](C)O1: reaction energy 21.9 ± 0.5 kcal/mol